Calculated reactions (gas phase, no zero-point energy; ±2 kJ/mol)

reaction, barrier (kJ/mol)
CCCC(Cl)=C=S -> SC1=C(Cl)CCC1 | 211
CCCC(Cl)=C=S -> CC/C=C(\Cl)C=S | 249
CCCC(Cl)=C=S -> C=CC.SC#CCl | 262
CNO/C=C(/OCBr)C(C)N -> C=N.C[C@@H](N)[C@H](C=O)OCBr | 101